Calculated start, saddle point and product (gas phase, electronic energies; machine-learned potential, ±0.6 kcal/mol)

C#CSC(N)(CF)OC → C=C=S.COC(=N)CF

Start (Å)
C 0.655 2.472 -1.803
C 0.936 1.323 -1.535
S 1.329 -0.265 -1.171
C -0.069 -0.715 0.055
N -1.265 0.021 -0.140
C -0.319 -2.198 -0.162
F -0.948 -2.402 -1.372
O 0.431 -0.641 1.346
C 0.657 0.673 1.832
H 0.432 3.479 -2.056
H -1.084 1.008 -0.279
H -1.733 -0.320 -0.971
H 0.621 -2.746 -0.153
H -0.973 -2.551 0.633
H 1.360 1.206 1.191
H -0.280 1.227 1.901
H 1.081 0.560 2.823

Saddle point (Å), 14.4 kcal/mol above the start
C 0.614 2.157 -1.352
C 1.508 1.273 -1.414
S 2.398 -0.065 -1.283
C -0.517 -0.771 0.262
N -0.978 0.168 -0.485
C -0.773 -2.223 -0.022
F -1.645 -2.338 -1.076
O 0.161 -0.608 1.360
C 0.570 0.727 1.732
H 0.377 3.166 -1.621
H -0.380 1.148 -0.726
H -1.479 -0.190 -1.289
H 0.174 -2.693 -0.285
H -1.201 -2.701 0.856
H 1.400 1.023 1.097
H -0.268 1.410 1.620
H 0.870 0.648 2.769

Product (Å), -10.7 kcal/mol from the start
C 0.899 2.376 -1.562
C 1.762 1.391 -1.518
S 2.777 0.211 -1.443
C -0.683 -0.919 0.344
N -1.125 0.063 -0.319
C -0.902 -2.380 0.057
F -1.680 -2.523 -1.070
O 0.072 -0.793 1.440
C 0.357 0.552 1.838
H 1.197 3.346 -1.930
H -0.109 2.195 -1.214
H -1.672 -0.286 -1.101
H 0.053 -2.874 -0.109
H -1.413 -2.851 0.897
H 0.944 1.055 1.074
H -0.569 1.100 1.996
H 0.920 0.468 2.760

Bond lengths, start to saddle to product (Å; atoms in order): S3–C4 1.91, 3.37, 4.05; N5–H11 1.01, 1.17, 2.53; C1–H11 2.74, 1.55, 1.08